[3,3] sigmatropic shift: 12 computed examples (electronic energies, gas phase; closed-shell steps only)

reaction energy in kcal/mol
C=COC(C)(C=C)CN>>C/C(=C\CCC=O)CN  -16.5 ± 0.6
C=C(C)C(=O)OC(=C=O)ON>>CC(=C=O)CC(=O)C(=O)ON  -29.3 ± 0.8
C=C(/N=N\C)OC=O>>C=C=NN(C)OC=O  29.5 ± 0.6
C=C1[C@H]2ON=C[C@]1(Cl)O2>>O=N[C@H]1CC2=CO[C@]21Cl  53.3 ± 0.6
S=CCOC#CCl>>C=CSC(Cl)=C=O  -42.9 ± 0.5
C=C=C1CCC1CC=O>>C=COC(=C)C1=CCC1  3.0 ± 0.4
C=CC(O)(F)O/C=C/C>>CC(C=O)C/C=C(\O)F  -13.0 ± 0.6
CC(F)C(=C=S)SN=O>>CC(F)C#CSON=S  37.1 ± 0.6
O=C1N=C(C2SN2O)C(=O)O1>>O=C=N[C@]1([C@@H]2SN2O)OC1=O  28.7 ± 0.8
C=CCN1CC1=N>>C=CCNC1=NC1  -3.4 ± 0.5
C=COC(Br)(C=C)CCCF>>O=CCC/C=C(\Br)CCCF  -17.8 ± 0.8
C=CC1NC1=S>>N=C1C=CCS1  -44.0 ± 0.4